Retro-[2+2] cycloaddition: 12 computed examples (gas phase, no zero-point energy; products apart; closed-shell steps only; machine-learned potential)

(barrier, reaction energy; eV)
- C[C@H](Cl)[C@@]1(F)OCP1 → C=O.CC(Cl)C(F)=P: 2.66 ± 0.03, 1.00 ± 0.02
- CN[C@H](C)[C@H]1OCS1 → C=S.CNC(C)C=O: 1.56 ± 0.03, 0.40 ± 0.03
- C=C1CO[C@]2(C)CO[C@H]12 → C=C1C=C(C)OC1.C=O: 2.34 ± 0.09, 0.14 ± 0.02
- C=C(Br)C1(P)CSN1 → C=C(Br)C(=N)P.C=S: 2.11 ± 0.09, 0.42 ± 0.03
- CCOC1(O)CCN1OC → C=C.CCO/C(O)=N/OC: 2.99 ± 0.03, 0.28 ± 0.03
- CC(CS)C(C)(C)N1COC1 → C=NC(C)(C)C(C)CS.C=O: 1.74 ± 0.03, 0.12 ± 0.03
- C=C(C)N(C)C1CCN1 → C=C.C=C(C)N(C)C=N: 2.42 ± 0.09, 0.22 ± 0.03
- CCC12CN1CO2 → C=O.CCC1=NC1: 2.22 ± 0.02, 0.50 ± 0.02
- C[C@H](Cl)[C@@]1(F)OCP1 → C=P.CC(Cl)C(=O)F: 2.27 ± 0.02, 0.06 ± 0.02
- C=C1NC(OC(=O)C#CN)O1 → C=C=N.NC#CC(=O)OC=O: 2.01 ± 0.03, 0.58 ± 0.03
- OC#CC1CC(O)(O)O1 → C=CC#CO.O=C(O)O: 2.16 ± 0.02, -0.56 ± 0.02
- PN1CNC1 → C=N.C=NP: 1.81 ± 0.02, 0.41 ± 0.02